Easiest reactions found, calculated (gas phase, no zero-point energy; products apart)

reactant: NO[C@@H]1C=N[C@@]1(Br)C=O
product: NO/C=C/N=C(\Br)C=O
reaction energy: -16.0 ± 0.6 kcal/mol
barrier: 29.5 ± 0.6 kcal/mol

reactant: NO[C@@H]1C=N[C@@]1(Br)C=O
product: NO/C=C\N=C(\Br)C=O
reaction energy: -7.5 ± 0.7 kcal/mol
barrier: 29.7 ± 0.6 kcal/mol

reactant: NO[C@@H]1C=N[C@@]1(Br)C=O
product: C#N.NO/C=C(\Br)C=O
reaction energy: -6.6 ± 0.6 kcal/mol
barrier: 41.2 ± 2.1 kcal/mol

reactant: NO[C@@H]1C=N[C@@]1(Br)C=O
product: O=C[C@]1(Br)N[C@H]2NO[C@H]21
reaction energy: +4.8 ± 0.6 kcal/mol
barrier: 58.0 ± 0.6 kcal/mol

reactant: NO[C@@H]1C=N[C@@]1(Br)C=O
product: [NH3+]OC1=C[N-]C1(Br)C=O
reaction energy: +56.3 ± 0.7 kcal/mol
barrier: 58.8 ± 0.6 kcal/mol


reactant: C[C@@H](O)[C@H]1C=C1P
product: CC(O)/C=C/C#[PH2]
reaction energy: +25.4 ± 0.5 kcal/mol
barrier: 36.3 ± 0.5 kcal/mol

reactant: C[C@@H](O)[C@H]1C=C1P
product: CC=O.PC1=CC1
reaction energy: +16.4 ± 0.5 kcal/mol
barrier: 44.2 ± 0.5 kcal/mol

reactant: C[C@@H](O)[C@H]1C=C1P
product: CC=O.PC1C=C1
reaction energy: +21.9 ± 0.5 kcal/mol
barrier: 51.2 ± 0.5 kcal/mol

reactant: C[C@@H](O)[C@H]1C=C1P
product: O[C@@H]1C[C@]2(P)C[C@H]12
reaction energy: -17.6 ± 0.5 kcal/mol
barrier: 54.9 ± 2.1 kcal/mol

reactant: C[C@@H](O)[C@H]1C=C1P
product: CCO.P=C1C=C1
reaction energy: +25.7 ± 0.5 kcal/mol
barrier: 82.4 ± 0.5 kcal/mol